Reactions found by calculation (electronic energies, gas phase; products apart; machine-learned potential, ±2 kJ/mol)

CCO[C:1](C)([Br:2])[NH:3]O>>CCO/[C:1](C)=[N:3]/O.[BrH:2]
broken C1–Br2, N3–H4; formed Br2–H4
Ea = 56 kJ/mol, ΔE 18 kJ/mol

CCO[C:1](C)([Br:2])[NH:3][OH:4]>>CCO[C:1](C)([NH:3][Br:2])[OH:4]
broken C1–Br2, N3–O4; formed C1–O4, Br2–N3
Ea = 161 kJ/mol, ΔE -76 kJ/mol

CC[O:1][C:2](C)(Br)[NH:3]O>>C/[C:2](Br)=[N:3]\O.CC[OH:1]
broken O1–C2, N3–H4; formed O1–H4
Ea = 256 kJ/mol, ΔE 49 kJ/mol

CC[O:1][C:2](C)(Br)[NH:3]O>>C/[C:2](Br)=[N:3]/O.CC[OH:1]
broken O1–C2, N3–H4; formed O1–H4
Ea = 256 kJ/mol, ΔE 37 kJ/mol

CC[O:1][C:2](Br)(NO)[CH3:3]>>CC[OH:1].ON[C:2](Br)=[CH2:3]
broken O1–C2, C3–H4; formed O1–H4
Ea = 314 kJ/mol, ΔE 108 kJ/mol